Calculated reactions (gas phase, no zero-point energy)

CC(=O)N1CPC1(C)Cl
→ CC(=O)N1CP=C1C.Cl: barrier 25 ± 1 kcal/mol  (loss of hydrogen chloride)
→ C=C1PCN1C(C)=O.Cl: barrier 31 ± 1 kcal/mol  (loss of hydrogen chloride)
→ C=C(Cl)PC/N=C(\C)O: barrier 56 ± 1 kcal/mol
→ CC(=O)Cl.CC1=PCN1: barrier 61 ± 1 kcal/mol
→ C=C(O)N1CPC1(C)Cl: barrier 67 ± 1 kcal/mol  ([1,3] hydrogen shift)
→ CC1=NCPC(C)(Cl)O1: barrier 82 ± 2 kcal/mol  ([1,3] shift of a group)